Loss of hydrogen bromide: 12 computed examples (gas phase, no zero-point energy; products apart; closed-shell steps only)

(barrier, reaction energy; kJ/mol)
- BrCC1=CNNC1Br → Br.BrCc1cn[nH]c1: 15 ± 2, -52 ± 3
- CON1CNNC1Br → Br.CON1C=NNC1: 69 ± 2, 41 ± 2
- C=C=C(CCl)CBr → Br.C#CC(=C)CCl: 207 ± 2, 89 ± 2
- C/C=C(/O)C(=O)Br → Br.C=CC(O)=C=O: 213 ± 2, 162 ± 2
- CC1=C2[C@H](C)[C@]12Br → Br.CC1=C2C(C)=C12: 214 ± 2, 210 ± 2
- N/C(O)=C\C(CO)CBr → Br.C=C(/C=C(\N)O)CO: 222 ± 3, 70 ± 3
- CC(Br)CC(=O)Cl → Br.C/C=C/C(=O)Cl: 227 ± 2, 78 ± 2
- O=C1CC1=C=C(Cl)Br → Br.O=C1C=C1C#CCl: 232 ± 3, 55 ± 3
- CC(Br)CC(=O)Cl → Br.C=CCC(=O)Cl: 245 ± 2, 97 ± 2
- NOCCBr → Br.C=CON: 252 ± 2, 73 ± 2
- COP(=O)(CC(O)CBr)OC → Br.COP(=O)(CCC=O)OC: 270 ± 3, 58 ± 3
- BrC[C@H]1OC[C@H]2O[C@H]2O1 → Br.C=C1OC[C@H]2O[C@H]2O1: 294 ± 3, 88 ± 3